Isomers by computed energy, kcal/mol (gas phase, no zero-point energy; best shapes found; from a machine-learned potential, ±0.6 kcal/mol)

| isomer | energy |
|---|---|
| O=P1(O)OCCCC1O | 0 |
| O=P(O)(O)C1CCCO1 | 1 |
| C=CCC(O)P(=O)(O)O | 10 |
| O=P([O-])([OH2+])C1CCCO1 | 31 |
| O=CCCC=P(O)(O)O | 36 |
| OP1(O)(O)C2COC1C2 | 51 |
| OP1(O)(O)C2CCC1O2 | 51 |
| OP(O)(O)=C1CCCO1 | 53 |
| OP1(O)(O)C2CCOC21 | 57 |